[1,2] hydrogen shift, calculated barrier and reaction energy (gas phase, no zero-point energy; closed-shell steps only)

barrier, reaction energy in kcal/mol
[BH3-]N=[N+]=COc1ccccc1 | BN/N=C\Oc1ccccc1 | 5 ± 1 | -63 ± 1
S=C1CSC1S | [S-][C@@H]1C=[S+][C@@H]1S | 53 ± 1 | 50 ± 2
O=NC(O)F | [O-]/[NH+]=C(/O)F | 55 ± 1 | 8 ± 1
CN1C=C(C#N)C1 | C[N+]1=CC(C#N)[CH-]1 | 56 ± 1 | 34 ± 1
N/C=C(\F)C(=C=O)CS | N[C]C(F)C(=C=O)CS | 60 ± 1 | 28 ± 1
CC1(Cl)C(=O)CC/C1=C\N | C[C@@]1(Cl)C(=O)CC[C@@H]1[C]N | 65 ± 1 | 36 ± 1
CCC(C)(C)[C@@H]1N[C@H]1C | CCC(C)(C)C1[NH2+][C-]1C | 65 ± 1 | 52 ± 1
C1OCN2CC2CS1 | C1OC[NH+]2C[C-]2CS1 | 67 ± 1 | 49 ± 1
CCC(C)(C)[C@@H]1N[C@H]1C | CCC(C)(C)[C-]1[NH2+]C1C | 68 ± 1 | 53 ± 1
C[C@@H](O/N=C\Cl)[C@](C)(N)F | C[C@@H](ON[C]Cl)[C@](C)(N)F | 72 ± 1 | 36 ± 1
CN1N=CC/C1=C\O | CN1N[C]C/C1=C\O | 76 ± 1 | 40 ± 1
CCSS[C@@H]1CC[C@H](C)O1 | C[CH-][SH+]SC1CCC(C)O1 | 80 ± 1 | 51 ± 1